Computed reactions, easiest found (electronic energies, gas phase; relative to separate molecules; products apart, ions in contact)

**SC1(Br)CCNCC1**

| product | reaction energy (kJ/mol) | barrier (kJ/mol) | kind |
|---|---|---|---|
| Br.S=C1CCNCC1 | 64 ± 2 | 157 ± 2 | loss of hydrogen bromide |
| Br.SC1=CCNCC1 | 81 ± 3 | 172 ± 2 | loss of hydrogen bromide |
| SC1=CC[NH2+]CC1.[Br-] | 13 ± 3 | 172 ± 2 | loss of bromide |
| BrC1=CCNCC1.S | 86 ± 2 | 314 ± 9 | loss of hydrogen sulfide |
| CCNCCC(=S)Br | 69 ± 2 | 336 ± 2 |  |
| C=NCCC(C)(S)Br | 68 ± 2 | 454 ± 2 |  |


**CC[C@@]1(C)SCN[C@@H]1C**

| product | reaction energy (kJ/mol) | barrier (kJ/mol) | kind |
|---|---|---|---|
| C=N[C@H](C)[C@](C)(S)CC | 69 ± 3 | 219 ± 3 |  |
| C/C=C(\C)C(C)NCS | 73 ± 3 | 289 ± 3 |  |
| CC/C(C)=C(\C)NCS | 67 ± 3 | 305 ± 9 |  |
| C.CCC1(C)C=NCS1 | 52 ± 3 | 370 ± 9 | loss of methane |
| C/C=N/CSC(C)CC | 63 ± 3 | 397 ± 3 |  |
| CC1NCSCC1(C)C | 6 ± 3 | 398 ± 3 |  |


**C=NC(N)PC.NC#CC1=CC1**

| product | reaction energy (kJ/mol) | barrier (kJ/mol) | kind |
|---|---|---|---|
| C=NC(N)PC.N=C=CC1=CC1 | -45 ± 4 | 218 ± 9 |  |


**C=CC(O)N=C=CS**

| product | reaction energy (kJ/mol) | barrier (kJ/mol) | kind |
|---|---|---|---|
| N#CC(S)C/C=C\O | -126 ± 2 | 83 ± 2 | [3,3] sigmatropic shift |
| N#CC(S)C/C=C/O | -123 ± 2 | 83 ± 2 | [3,3] sigmatropic shift |
| C=CC=O.N#CCS | -60 ± 2 | 96 ± 2 |  |
| C=C=CO.N#CCS | 44 ± 2 | 189 ± 2 |  |
| C=CC(O)/N=C1/CS1 | -27 ± 2 | 195 ± 2 |  |
| C=CC(O)/N=C\C=S | -24 ± 2 | 242 ± 9 | [1,3] hydrogen shift |
| C#C.O/C=N/C=C/S | 78 ± 2 | 249 ± 2 | loss of acetylene |


**C1CC2(CO2)O1**

| product | reaction energy (kJ/mol) | barrier (kJ/mol) | kind |
|---|---|---|---|
| O=CC1CCO1 | -57 ± 1 | 202 ± 1 |  |
| O=C1CCOC1 | -156 ± 1 | 226 ± 1 |  |
| OCC1=CCO1 | -6 ± 1 | 247 ± 1 |  |
| C=C.O=C1CO1 | 25 ± 1 | 248 ± 1 | retro-[2+2] cycloaddition |
| C=C1CO1.C=O | 101 ± 1 | 276 ± 1 | retro-[2+2] cycloaddition |
| OC/C=C1/CO1 | 20 ± 1 | 392 ± 1 |  |


**OCCCC=S.PCNBr**

| product | reaction energy (kJ/mol) | barrier (kJ/mol) | kind |
|---|---|---|---|
| OCCCCSPCNBr | -155 ± 3 | 158 ± 3 | addition |
| OCCCCSN(Br)CP | -48 ± 3 | 185 ± 3 | addition |